Calculated reactions, lowest barriers found (electronic energies, gas phase; products apart; closed-shell steps only)

# C=C1OCC1F

| product | reaction energy (kcal/mol) | barrier (kcal/mol) | kind |
|---|---|---|---|
| O=C1CCC1F | -17.3 ± 0.4 | 50.0 ± 2.0 | [1,3] shift of a group |
| C=C=O.C=CF | +5.0 ± 0.4 | 62.6 ± 0.4 | retro-[2+2] cycloaddition |
| C=C1C=CO1.F | +18.5 ± 0.4 | 72.6 ± 0.4 | loss of hydrogen fluoride |
| CC1=[O+][CH-]C1F | +54.7 ± 2.0 | 83.3 ± 0.5 | [1,4] hydrogen shift |
| C#CC(F)CO | +7.1 ± 0.4 | 85.5 ± 0.4 |  |
| C=C=C(F)CO | +8.5 ± 0.4 | 93.4 ± 0.4 |  |

---

# N#C/N=C(\Cl)Br

| product | reaction energy (kcal/mol) | barrier (kcal/mol) | kind |
|---|---|---|---|
| N#CBr.N#CCl | +15.6 ± 0.5 | 76.7 ± 0.4 |  |
| ClBr.[C-]#[N+]C#N | +41.9 ± 0.5 | 89.8 ± 2.1 |  |
| N#C/C(Cl)=N/Br | +12.9 ± 0.4 | 103.2 ± 0.9 |  |